Computed reactions, easiest found (electronic energies, gas phase; products apart; closed-shell steps only; from a machine-learned potential)

CC1CC(N)(N)CS1

| product | reaction energy (kcal/mol) | barrier (kcal/mol) |
|---|---|---|
| C=CC.NC(=[NH2+])C[S-] | 42.8 ± 0.6 | 56.4 ± 0.6 |
| CC1CC(=N)CS1.N | 13.6 ± 0.6 | 56.7 ± 0.6 |
| C[C@@H]1C[C@@](N)([NH3+])[CH-]S1 | 59.0 ± 0.6 | 68.1 ± 0.6 |
| CSC(C)CC(=N)N | 5.2 ± 0.6 | 70.3 ± 0.6 |
| CC1C=C(N)CS1.N | 14.6 ± 0.6 | 76.2 ± 0.6 |
| C/C=C\C(N)(N)CS | 20.5 ± 0.6 | 79.4 ± 2.1 |
| NC1(N)CCCSC1 | -1.2 ± 0.6 | 94.8 ± 0.6 |

---

C=C1NOC2CN12

| product | reaction energy (kcal/mol) | barrier (kcal/mol) |
|---|---|---|
| O=CC/N=C1/CN1 | -29.0 ± 0.5 | 25.8 ± 2.1 |
| C=C([NH-])[N+](=C)C=O | -12.7 ± 2.1 | 36.1 ± 2.1 |
| C=C1N=CCON1 | -19.6 ± 0.5 | 51.8 ± 2.7 |
| C=C(N[O-])[N+]1=CC1 | 57.7 ± 2.1 | 65.2 ± 2.1 |
| C=C1NOC2[CH-][NH+]12 | 49.5 ± 0.5 | 66.5 ± 0.5 |

---

O=C(CO)OC1=CC1

| product | reaction energy (kcal/mol) | barrier (kcal/mol) |
|---|---|---|
| C=O.O=C1CC1.[C-]#[O+] | 6.4 ± 0.3 | 50.9 ± 0.3 |
| C=O.OC1=CC1.[C-]#[O+] | 28.8 ± 0.3 | 54.9 ± 0.3 |
| C=O.CC=C=O.[C-]#[O+] | -14.0 ± 0.3 | 61.4 ± 0.3 |
| C=C=COC(=O)CO | -22.5 ± 0.3 | 70.3 ± 0.3 |
| O=C1C=C1.O=CCO | 14.2 ± 0.3 | 71.8 ± 0.3 |

---

C=C(C)C(CN)SS

| product | reaction energy (kcal/mol) | barrier (kcal/mol) |
|---|---|---|
| CC1(C)C(CN)S1=S | 8.1 ± 0.6 | 22.5 ± 0.6 |
| C=C(C)C(=S)CN.S | 20.7 ± 0.6 | 75.1 ± 2.1 |